Easiest reactions found, calculated (gas phase, no zero-point energy; reactants and products apart; closed-shell steps only)

**F.N=CCBr**
→ NC(F)CBr: activation energy 1.27 ± 0.02 eV, ΔE = -0.74 ± 0.02 eV
→ CBr.N=CF: activation energy 3.49 ± 0.02 eV, ΔE = 0.15 ± 0.02 eV
→ FNCCBr: activation energy 3.73 ± 0.02 eV, ΔE = 1.48 ± 0.02 eV
→ N=C(F)CBr.[H][H]: activation energy 3.81 ± 0.02 eV, ΔE = 0.61 ± 0.02 eV

**CC(=O)CC=N.P**
→ CC(=O)CC(N)P: activation energy 1.60 ± 0.02 eV, ΔE = -0.87 ± 0.02 eV
→ CC(O)(P)CC=N: activation energy 2.04 ± 0.02 eV, ΔE = -0.38 ± 0.02 eV
→ CC(=O)CCNP: activation energy 2.33 ± 0.02 eV, ΔE = -0.94 ± 0.02 eV
→ CC(CC=N)OP: activation energy 2.79 ± 0.02 eV, ΔE = -0.68 ± 0.02 eV
→ CC(=O)P.CC=N: activation energy 3.25 ± 0.02 eV, ΔE = 0.02 ± 0.02 eV

**N=CCC=O**
→ C#N.C=CO: activation energy 1.71 ± 0.02 eV, ΔE = 0.69 ± 0.02 eV
→ C=CNC=O: activation energy 2.00 ± 0.02 eV, ΔE = -0.53 ± 0.02 eV
→ N/C=C\C=O: activation energy 2.40 ± 0.02 eV, ΔE = -0.50 ± 0.02 eV
→ N=C/C=C/O: activation energy 2.73 ± 0.02 eV, ΔE = 0.10 ± 0.02 eV
→ N=C/C=C\O: activation energy 2.84 ± 0.02 eV, ΔE = 0.18 ± 0.02 eV
→ OC1CC=N1: activation energy 2.88 ± 0.02 eV, ΔE = 0.69 ± 0.02 eV
→ C=COC=N: activation energy 3.13 ± 0.02 eV, ΔE = 0.28 ± 0.02 eV
→ C#N.CC=O: activation energy 4.27 ± 0.02 eV, ΔE = 0.29 ± 0.02 eV

**C#[N+][O-].CC(=N)c1ccncc1**
→ CC1(c2ccncc2)NC=NO1: activation energy 0.51 ± 0.04 eV, ΔE = -1.73 ± 0.04 eV

**N=CCC1CO1**
→ N=C/C=C/CO: activation energy 2.48 ± 0.02 eV, ΔE = -0.56 ± 0.02 eV
→ N=C/C=C\CO: activation energy 2.61 ± 0.02 eV, ΔE = -0.57 ± 0.02 eV
→ N=CCCC=O: activation energy 2.61 ± 0.09 eV, ΔE = -1.02 ± 0.02 eV
→ CC(=O)CC=N: activation energy 2.74 ± 0.09 eV, ΔE = -1.23 ± 0.02 eV
→ C=CCO.[C-]#[NH+]: activation energy 2.91 ± 0.02 eV, ΔE = 0.65 ± 0.02 eV
→ C=CCOC=N: activation energy 2.96 ± 0.02 eV, ΔE = -0.60 ± 0.02 eV
→ C#N.CC1CO1: activation energy 4.37 ± 0.02 eV, ΔE = 0.33 ± 0.02 eV

**N=C(CBr)c1ccco1**
→ N/C(=C/Br)c1ccco1: activation energy 2.68 ± 0.03 eV, ΔE = 0.26 ± 0.03 eV
→ BrCC1=NC12CC=CO2: activation energy 3.74 ± 0.09 eV, ΔE = 1.71 ± 0.03 eV
→ CBr.N#Cc1ccco1: activation energy 3.86 ± 0.09 eV, ΔE = 0.51 ± 0.03 eV
→ N=C1[C@@H](Br)[C@@]12C=CCO2: activation energy 3.95 ± 0.03 eV, ΔE = 2.18 ± 0.03 eV
→ N=C(C=C=CC=O)CBr: activation energy 4.03 ± 0.03 eV, ΔE = 1.31 ± 0.03 eV
→ C=C=CC(=O)C(=N)CBr: activation energy 4.07 ± 0.03 eV, ΔE = 1.27 ± 0.03 eV
→ BrC/C=N/c1ccco1: activation energy 4.45 ± 0.11 eV, ΔE = 0.25 ± 0.03 eV

**C[C@@H](O)C(=N)[C@H](N)OC=O**
→ CC(O)C(=N)C=N.O=CO: activation energy 1.18 ± 0.03 eV, ΔE = 0.62 ± 0.03 eV
→ C[C@@H](OC=O)C(=N)[C@H](N)O: activation energy 2.46 ± 0.03 eV, ΔE = 0.05 ± 0.03 eV
→ C[C@@H](O)C(=N)[C@@H]1N[C@@H](O)O1: activation energy 3.09 ± 0.03 eV, ΔE = 1.12 ± 0.03 eV
→ C=CC(=N)C(N)OC=O.O: activation energy 3.27 ± 0.03 eV, ΔE = 0.74 ± 0.03 eV
→ C[C@@H](O)C(=N)[C@H](N)O.[C-]#[O+]: activation energy 3.27 ± 0.03 eV, ΔE = 0.47 ± 0.03 eV

**CC(=O)ON1CCC1C**
→ CC(=O)O.CC1CC=N1: activation energy 1.80 ± 0.03 eV, ΔE = -0.83 ± 0.03 eV
→ CC(=O)O.CC1=NCC1: activation energy 1.81 ± 0.03 eV, ΔE = -0.98 ± 0.03 eV
→ C=C=O.CC1CCN1O: activation energy 3.33 ± 0.03 eV, ΔE = 1.60 ± 0.03 eV

**Cl[C-]1C2O[S+]12.SC1(Cl)CNO1**
→ O=C/C(Cl)=[S+]/NCC([O-])(S)Cl: activation energy 1.62 ± 0.09 eV, ΔE = -1.38 ± 0.09 eV

**CC(=N)S.Nc1ccccc1**
→ CC(=S)NC1C=CC=C(N)C1: activation energy 1.68 ± 0.03 eV, ΔE = -0.04 ± 0.03 eV
→ CC(=N)SC1C=C(N)C=CC1: activation energy 1.69 ± 0.04 eV, ΔE = 0.49 ± 0.04 eV
→ CC(=S)N[C@@H]1C=CC=C[C@H]1N: activation energy 2.23 ± 0.03 eV, ΔE = 0.36 ± 0.03 eV
→ C=C(S)NC1CC=CC=C1N: activation energy 2.46 ± 0.04 eV, ΔE = 0.89 ± 0.03 eV

**C=C1OC=C=C(O)C1=N**
→ C=C1OC=C=C([O-])C1=[NH2+]: activation energy 0.73 ± 0.09 eV, ΔE = 0.18 ± 0.09 eV
→ C=C1OC=CC(=O)C1=N: activation energy 0.84 ± 0.03 eV, ΔE = -2.32 ± 0.03 eV
→ C#CC(=O)C(=N)C(C)=O: activation energy 2.68 ± 0.03 eV, ΔE = -1.13 ± 0.03 eV
→ C=C(C=N)OC=C=C=O: activation energy 3.27 ± 0.03 eV, ΔE = -0.64 ± 0.03 eV

**CC(=N)C(N)=O.CS**
→ CSC(N)(O)C(C)=N: activation energy 1.46 ± 0.02 eV, ΔE = 0.22 ± 0.02 eV
→ CSC(=O)C(C)=N.N: activation energy 1.85 ± 0.02 eV, ΔE = 0.22 ± 0.02 eV
→ C/C(NCS)=C(\N)O: activation energy 2.82 ± 0.03 eV, ΔE = 0.55 ± 0.02 eV